Computed reactions, easiest found (electronic energies, gas phase; products apart; from a machine-learned potential)

Start: O=C[C@H]1CC[C@@H]1[N+](=O)[O-]

| product | barrier (kcal/mol) | reaction energy (kcal/mol) | kind |
|---|---|---|---|
| O=CC1CCC=[N+]([O-])O1 | 54.5 ± 2.1 | 4.2 ± 0.6 | [1,3] shift of a group |
| C=C.O=C/C=C/[N+](=O)[O-] | 60.0 ± 2.1 | 27.1 ± 0.6 | retro-[2+2] cycloaddition |
| O=CC1CC/C1=[N+](/[O-])O | 68.7 ± 0.6 | 14.4 ± 0.6 | [1,3] hydrogen shift |

Start: N[C@]1(F)C=C[C@@H]2N[C@@H]21

| product | barrier (kcal/mol) | reaction energy (kcal/mol) | kind |
|---|---|---|---|
| N=C/C=C\C=C(/N)F | 45.4 ± 2.1 | -3.4 ± 0.6 |  |
| NC1(F)C=C[CH-][NH+]=C1 | 51.4 ± 2.1 | -2.2 ± 0.6 | ring opening |
| NC1(F)C=CCN=C1 | 67.6 ± 0.6 | -13.7 ± 0.6 |  |
| N=C1C=CCC1(N)F | 82.5 ± 2.1 | -22.1 ± 0.6 |  |
| NC1(F)C=CC=NC1 | 90.3 ± 0.6 | -16.0 ± 0.6 |  |